Easiest reactions found, calculated (electronic energies, gas phase; reactants and products apart; closed-shell steps only; machine-learned potential)

Reactions of C=NCC1=CCC(CC)=C1C

| product | barrier (kcal/mol) | reaction energy (kcal/mol) |
|---|---|---|
| C=NCC1=C(C)C(CC)C=C1 | 31.2 ± 0.8 | 2.6 ± 0.8 |
| C#N.C=C1CCC(CC)=C1C | 42.9 ± 0.8 | 0.6 ± 0.8 |

---

Reactions of CB1NS1.CC/C=C(/C)F

| product | barrier (kcal/mol) | reaction energy (kcal/mol) |
|---|---|---|
| CC/C=C(/C)[NH+]1S[B-]1(C)F | 23.2 ± 0.7 | -54.3 ± 0.7 |
| C.CC/C=C(\F)CB1NS1 | 52.4 ± 0.7 | 0.5 ± 0.7 |

---

Reactions of C=P.CSCC(=O)OC(C)=O

| product | barrier (kcal/mol) | reaction energy (kcal/mol) |
|---|---|---|
| C=C(OPC)OC(=O)CSC | 29.6 ± 0.8 | -13.6 ± 0.8 |
| CSCC(=O)CPOC(C)=O | 35.8 ± 0.8 | -35.5 ± 0.8 |
| CS/C=C(/OCP)OC(C)=O | 37.0 ± 0.8 | 5.3 ± 0.8 |
| C=C(OCP)OC(=O)CSC | 41.5 ± 0.8 | 9.2 ± 0.8 |
| C=POC(C)OC(=O)CSC | 44.2 ± 0.8 | -22.1 ± 0.8 |

---

Reactions of BO.FCS

| product | barrier (kcal/mol) | reaction energy (kcal/mol) |
|---|---|---|
| [OH2+][BH2-]SCF | 20.7 ± 0.4 | -2.1 ± 0.4 |
| OBSCF.[H][H] | 27.1 ± 0.3 | -13.7 ± 0.4 |
| OBC(F)S.[H][H] | 45.8 ± 0.4 | 0.7 ± 0.3 |

---

Reactions of CCC(C)CC(C)=C(C)C

| product | barrier (kcal/mol) | reaction energy (kcal/mol) |
|---|---|---|
| C=CCC(C)=C(C)C.CC | 114.0 ± 0.4 | 23.6 ± 0.4 |

---

Reactions of CN=[N+]=[N-].FCc1ccco1

| product | barrier (kcal/mol) | reaction energy (kcal/mol) |
|---|---|---|
| CN1N=N[C@H]2C=CO[C@]21CF | 26.4 ± 0.8 | -16.1 ± 0.8 |
| CN1N=N[C@]2(CF)OC=C[C@H]12 | 27.7 ± 0.8 | -14.6 ± 0.8 |

---

Reactions of C#COCPC

| product | barrier (kcal/mol) | reaction energy (kcal/mol) |
|---|---|---|
| C=C=O.C=PC | 24.2 ± 0.4 | -19.1 ± 0.4 |
| C#CO.C=PC | 56.7 ± 0.4 | 14.6 ± 0.4 |

---

Reactions of C#CCCF.C=COC

| product | barrier (kcal/mol) | reaction energy (kcal/mol) |
|---|---|---|
| COCCC=C=CCF | 33.1 ± 0.6 | -21.2 ± 0.6 |
| COC(C)C=C=CCF | 38.7 ± 0.6 | -23.6 ± 0.6 |
| C=C=CC(CCF)OC | 85.0 ± 2.1 | -23.2 ± 0.6 |